Computed reactions, easiest found (gas phase, electronic energies; products apart; closed-shell steps only; ±0.03 eV)

reaction, barrier, reaction energy (eV)
CN(C)CC(=O)O/N=C/c1ccncc1>>CN(C)C=C=O.O/N=C/c1ccncc1,3.18,+1.63
C=NOC(=O)CCc1ccccc1>>C=NO[C@]1(O)CC=C2C=CC=C[C@H]21,3.47,+1.36
C=NOC(=O)CCc1ccccc1>>CN=O.O=C=CCc1ccccc1,3.47,+2.08
CC(=O)O/N=C/P(C)C>>CC(=O)O.CP(C)C#N,1.20,-1.65
CC(=O)O/N=C/P(C)C>>CC(=O)O/C=N/P(C)C,1.86,-1.66
CC(=O)O/N=C/P(C)C>>C=C(O)O/N=C/P(C)C,3.17,+0.97
C#CCCC(=O)O/N=C/CO>>C#CCCC(=O)O.N#CCO,1.66,-1.36
C#CCCC(=O)O/N=C/CO>>C=C=COC(=C)O/N=C/CO,2.72,+1.63
C#CCCC(=O)O/N=C/CO>>C#CCCC(=O)ON/C=C/O,2.88,+0.34
C#CCCC(=O)O/N=C/CO>>OC/C=N/OC1CC=C=CO1,4.01,+1.66
C#CCCC(=O)O/N=C/CO>>C#CCCC(=O)ON=C.C=O,4.30,+0.96